Loss of hydrogen bromide, calculated (electronic energies, gas phase; products apart; from a machine-learned potential, ±0.6 kcal/mol)

(reaction energy, barrier; kcal/mol)
C=C(Cl)CC(O)Br → Br.C=C(Cl)CC=O: 14.1, 32.2
C/C(=N/ON)C(N)(S)Br → Br.C/C(=N/ON)C(N)=S: -0.7, 11.5
CC(=O)SC(O)(S)Br → Br.CC(=O)SC(O)=S: 0.8, 23.6
CC(=O)SC(O)(S)Br → Br.CC(=O)SC(=O)S: 0.9, 28.5
CCO[C@@]1(Br)C[Si@H](C)N2NP21 → Br.CCOC1=C[SiH](C)N2NP12: 17.5, 28.1
CC(Br)CC[SiH3] → Br.C=CCC[SiH3]: 24.2, 53.0